Isomers, calculated energies in kJ/mol (gas phase, electronic energies; best shapes found; ±3 kJ/mol)

isomer,energy
N#CC1(Cl)CCC(=N)O1,0
N#CCCC(O)(Cl)C#N,8
N#CCC(O)(C#N)CCl,9